Calculated reaction path (electronic energies, gas phase; from a machine-learned potential, ±0.5 kcal/mol)

C=CC1=C=CCCC1 → C1=C2CC=C2CCC1 (ring closure (ring of 4))

Start (Å)
C 1.386 -0.643 2.688
C 1.358 0.083 1.562
C 0.746 -0.362 0.324
C -0.245 -1.258 0.212
C -1.306 -1.267 -0.579
C -1.694 0.085 -1.162
C -0.512 1.084 -1.144
C 0.879 0.422 -0.965
H 1.829 -0.254 3.592
H 0.978 -1.644 2.709
H 1.829 1.060 1.544
H -1.791 -2.161 -0.948
H -2.001 -0.107 -2.193
H -2.559 0.521 -0.661
H -0.526 1.668 -2.065
H -0.643 1.788 -0.321
H 1.654 1.185 -0.906
H 1.102 -0.232 -1.806

Saddle point (Å), 19 kcal/mol above the start
C 1.204 -1.025 2.318
C 1.539 0.068 1.484
C 0.913 -0.090 0.268
C -0.128 -0.997 0.485
C -1.305 -1.052 -0.121
C -1.622 0.055 -1.119
C -0.560 1.161 -1.179
C 0.886 0.637 -1.035
H 1.112 -0.909 3.393
H 1.361 -2.031 1.967
H 2.088 0.940 1.818
H -2.012 -1.862 -0.002
H -1.717 -0.418 -2.102
H -2.593 0.502 -0.899
H -0.670 1.715 -2.111
H -0.735 1.865 -0.363
H 1.605 1.455 -1.066
H 1.119 -0.044 -1.856

Product (Å), -26 kcal/mol from the start
C 0.866 -1.164 1.911
C 1.844 -0.157 1.289
C 1.006 0.160 0.274
C -0.031 -0.747 0.742
C -1.215 -0.933 0.161
C -1.500 -0.113 -1.079
C -0.683 1.189 -1.139
C 0.830 0.982 -0.951
H 0.487 -0.910 2.901
H 1.187 -2.205 1.899
H 2.838 0.158 1.574
H -1.954 -1.634 0.526
H -1.299 -0.714 -1.973
H -2.561 0.140 -1.119
H -0.874 1.693 -2.085
H -1.039 1.849 -0.343
H 1.352 1.937 -0.897
H 1.234 0.439 -1.811

Changing bonds at start, saddle and product (Å; atoms numbered as listed): C1-C4 3.03, 2.27, 1.53